Addition, calculated reaction energy (gas phase, electronic energies; relative to separate molecules; closed-shell steps only; ±4 kJ/mol)

(reaction energy; kJ/mol)
CCSC1=CN1.CN1CC=C1F → CCS[C@@]1([C@@H]2CN(C)[C@H]2F)C=N1: -267
C=C1NN1CC.CC(F)N1C=N1 → CCN1N=C1C[C@@H]1NN1[C@@H](C)F: -156
C1=NCCOC1.C[Si](N)(O)C=O → C[Si@@](N)(O)CO[C@H]1COCC=N1: -60
C=CNCO.O=c1ncc(=S)oo1 → OC/N=C\CC1(O)N=CC(=S)OO1: -53
C=C1[C@@H]2S[C@]12Br.FC1N=CNO1 → C[C@]1(N2C=NO[C@@H]2F)[C@@H]2S[C@@]21Br: -152
C=C(O)C(=C)Br.CC(C)=C=C=O → C=C(C)C(=C=O)C(C)(O)C(=C)Br: -138
C/C(F)=N/N.N[C@@H]1C(S)[C@H]1N → C[C@@](F)(NN)SC1[C@@H](N)[C@@H]1N: -36
ClC1CC=CO1.O=CC(=O)S → O=C[C@@](O)(S)[C@@H]1C=C[C@@H](Cl)O1: -41
C/N=C(\F)CF.N#CC(=O)SO → C=NC(F)(CF)/N=C/C(=O)SO: -40
C/C(N)=N/O.CC(=S)OCl → C[C@@](N)(N=O)[C@](C)(S)OCl: 63
CC(C)C=N.CCN(N)SS → CCN(NC(N)C(C)C)SS: -69
C=C(Cl)C#N.NC(=O)C=C=O → N#C/C(Cl)=C\O/C(N)=C\C=O: 34
CC[C@@H]1S[C@H]1S.O=N/C(Cl)=C/O → C[C@H](O/N=C(/Cl)CO)[C@@H]1S[C@H]1S: -92
C=CC[SiH3].O[C@@H]1C[C@@H]1BS → O[C@@H]1C[C@@H]1BSCCC[SiH3]: -86
CC/C(Cl)=C/Cl.CN(C)C(=O)Cl → CC/C(Cl)=C(/Cl)C(O)(Cl)N(C)C: 28